Calculated reactions, lowest barriers found (gas phase, no zero-point energy; products apart, ions in contact)

Reactant: CSCC(=O)C=[N+]=[N-]
Product: CSCC=C=O.N#N
Barrier: 34 ± 1 kcal/mol
Reaction energy: -34 ± 1 kcal/mol

Reactant: CSCC(=O)C=[N+]=[N-]
Product: C=C(O)C=[N+]=[N-].C=S
Barrier: 51 ± 1 kcal/mol
Reaction energy: 42 ± 1 kcal/mol

Reactant: CSCC(=O)C=[N+]=[N-]
Product: CSC1NN=CC1=O
Barrier: 58 ± 1 kcal/mol
Reaction energy: -6 ± 1 kcal/mol

Reactant: CSCC(=O)C=[N+]=[N-]
Product: CSC/N=N\C=C=O
Barrier: 70 ± 1 kcal/mol
Reaction energy: 28 ± 1 kcal/mol

Reactant: CSCC(=O)C=[N+]=[N-]
Product: CSN1CC(=O)C=N1
Barrier: 75 ± 1 kcal/mol
Reaction energy: 4 ± 1 kcal/mol

Reactant: CSCC(=O)C=[N+]=[N-]
Product: C[S-].O=C1C=[N+]=NC1
Barrier: 82 ± 2 kcal/mol
Reaction energy: 60 ± 2 kcal/mol


Reactant: [N-]=[N+]=CC(=O)CCCl
Product: ClCCc1cnno1
Barrier: 10 ± 1 kcal/mol
Reaction energy: 6 ± 1 kcal/mol

Reactant: [N-]=[N+]=CC(=O)CCCl
Product: O=C(CCCl)C1N=N1
Barrier: 56 ± 2 kcal/mol
Reaction energy: 16 ± 1 kcal/mol

Reactant: [N-]=[N+]=CC(=O)CCCl
Product: O=C1C=NNC1CCl
Barrier: 60 ± 1 kcal/mol
Reaction energy: -7 ± 1 kcal/mol

Reactant: [N-]=[N+]=CC(=O)CCCl
Product: C=CC(=O)C=[N+]=[N-].Cl
Barrier: 60 ± 1 kcal/mol
Reaction energy: 18 ± 1 kcal/mol

Reactant: [N-]=[N+]=CC(=O)CCCl
Product: O=C1C=NNC(Cl)C1
Barrier: 63 ± 1 kcal/mol
Reaction energy: -10 ± 1 kcal/mol

Reactant: [N-]=[N+]=CC(=O)CCCl
Product: O=C=C/N=N\CCCl
Barrier: 70 ± 1 kcal/mol
Reaction energy: 28 ± 1 kcal/mol

Reactant: [N-]=[N+]=CC(=O)CCCl
Product: O=C1C=[N+]=NCC1.[Cl-]
Barrier: 77 ± 2 kcal/mol
Reaction energy: 70 ± 2 kcal/mol


Reactant: [N-]=[N+]=CC(=O)COc1ccccc1
Product: N#N.O=C1CO[C@@]23C=CC=C[C@@H]2[C@@H]13
Barrier: 38 ± 1 kcal/mol
Reaction energy: -20 ± 1 kcal/mol

Reactant: [N-]=[N+]=CC(=O)COc1ccccc1
Product: O=C1C=NNC1Oc1ccccc1
Barrier: 55 ± 1 kcal/mol
Reaction energy: -5 ± 1 kcal/mol


Reactant: CS(=O)CC(=O)C=[N+]=[N-]
Product: CS1(=O)=NN=CC(=O)C1
Barrier: 35 ± 1 kcal/mol
Reaction energy: 22 ± 1 kcal/mol

Reactant: CS(=O)CC(=O)C=[N+]=[N-]
Product: C=C([O-])C([N+]#N)OSC
Barrier: 60 ± 2 kcal/mol
Reaction energy: 49 ± 2 kcal/mol

Reactant: CS(=O)CC(=O)C=[N+]=[N-]
Product: CS(=O)C1NN=CC1=O
Barrier: 63 ± 1 kcal/mol
Reaction energy: -5 ± 1 kcal/mol

Reactant: CS(=O)CC(=O)C=[N+]=[N-]
Product: [CH2-][S+]1CC(O)(C=[N+]=[N-])O1
Barrier: 63 ± 1 kcal/mol
Reaction energy: 38 ± 1 kcal/mol

Reactant: CS(=O)CC(=O)C=[N+]=[N-]
Product: CN1N=CC(=O)CS1=O
Barrier: 72 ± 2 kcal/mol
Reaction energy: -4 ± 1 kcal/mol


Reactant: [N-]=[N+]=CC(=O)CN
Product: NCc1cnno1
Barrier: 10 ± 1 kcal/mol
Reaction energy: 6 ± 1 kcal/mol

Reactant: [N-]=[N+]=CC(=O)CN
Product: N#N.[O-]C1=C[NH2+]C1
Barrier: 34 ± 1 kcal/mol
Reaction energy: 1 ± 1 kcal/mol

Reactant: [N-]=[N+]=CC(=O)CN
Product: N=N/C=C(/[O-])C=[NH2+]
Barrier: 43 ± 1 kcal/mol
Reaction energy: 24 ± 1 kcal/mol

Reactant: [N-]=[N+]=CC(=O)CN
Product: O=C1CN=NNC1
Barrier: 47 ± 1 kcal/mol
Reaction energy: 10 ± 1 kcal/mol

Reactant: [N-]=[N+]=CC(=O)CN
Product: [O-]C1=CN=NC[NH2+]1
Barrier: 69 ± 1 kcal/mol
Reaction energy: 21 ± 1 kcal/mol


Reactant: [N-]=[N+]=CC(=O)Cc1ccc(F)cc1
Product: O=C1C=NNC1c1ccc(F)cc1
Barrier: 52 ± 1 kcal/mol
Reaction energy: -7 ± 1 kcal/mol

Reactant: [N-]=[N+]=CC(=O)Cc1ccc(F)cc1
Product: O=C=C/N=N\Cc1ccc(F)cc1
Barrier: 72 ± 1 kcal/mol
Reaction energy: 28 ± 1 kcal/mol